Loss of ethanol, calculated (gas phase, electronic energies; products apart; closed-shell steps only)

reaction energy in eV
C=C(CCCl)OCC>>C#CCCCl.CCO  1.55 ± 0.02
C=CC(C)OCC>>C=CC=C.CCO  0.67 ± 0.01
C=CNCOCC>>C=CN=C.CCO  0.76 ± 0.02
CCO/C(O)=C\NC>>CCO.CNC=C=O  0.79 ± 0.02
C=CC(C)OCC>>C=C=CC.CCO  1.23 ± 0.01
CCO/C(=C/OC)C(C)S>>CCO.COC#CC(C)S  1.73 ± 0.03